Calculated relative energies of isomers, kcal/mol (gas phase, electronic energies; best shapes found; from a machine-learned potential, ±0.5 kcal/mol)

| isomer | energy |
|---|---|
| N=C(Cl)/C=N\C=O | 0.0 |
| O=C(Cl)NC1C=N1 | 8.7 |
| [C-]#[N+]COC(=N)Cl | 14.9 |
| N=C(Cl)OC1C=N1 | 31.6 |
| O=C(Cl)NN1C=C1 | 61.8 |

| isomer | energy |
|---|---|
| C[C@@]1(O)CCO[C@@H]1CCO | 0.0 |
| CC(=O)CCOCCCO | 7.7 |
| C/C(O)=C/COCCCO | 13.9 |
| C=C(O)CCOCCCO | 15.2 |

| isomer | energy |
|---|---|
| C=C[C@@H]([C@@H](N)O)[C@H]1C=N1 | 0.0 |
| N[C@@H](O)[C@H]1[C@H]2[C@H]3C[C@@H]1N23 | 1.0 |
| NC(O)/C=C/CN1C=C1 | 40.0 |

| isomer | energy |
|---|---|
| N[C@@H]1CS[C@](N)(Cl)[C@H]1OCBr | 0.0 |
| N=C(Cl)[C@@H](OCBr)[C@H](N)CS | 12.3 |
| CS[C@](N)(Cl)[C@H](C=N)OCBr | 17.0 |